Calculated reactions, lowest barriers found (gas phase, electronic energies; relative to separate molecules; from a machine-learned potential, ±0.7 kcal/mol)

reactant: C=C/C=C\OC.N=CCF
product: CO[C@@H]1C=CC[C@H](CF)N1
barrier: 20.9 kcal/mol
reaction energy: -36.0 kcal/mol

reactant: C=C/C=C\OC.N=CCF
product: CO[C@@H]1C=CCN[C@@H]1CF
barrier: 27.8 kcal/mol
reaction energy: -31.4 kcal/mol

reactant: C=C/C=C\OC.N=CCF
product: COC=C=CCC(N)CF
barrier: 44.7 kcal/mol
reaction energy: -6.5 kcal/mol

reactant: C=C/C=C\OC.N=CCF
product: C/C=C\C(OC)C(=N)CF
barrier: 49.4 kcal/mol
reaction energy: -24.2 kcal/mol